[1,4] hydrogen shift: 6 computed examples (electronic energies, gas phase)

(barrier, reaction energy; eV)
O=C(O)c1noc(CO)n1>>O=C([O-])c1noc(CO)[nH+]1  1.48 ± 0.03  1.35 ± 0.03
CP1CCO/C(=C/O)SN1>>CP1CCO/C(=C/[O-])[SH+]N1  1.99 ± 0.03  1.51 ± 0.03
CC([O-])c1ccc(Cl)cc1>>CC(O)c1[c-]cc(Cl)cc1  0.69 ± 0.03  0.53 ± 0.03
CC([O-])c1ccncc1>>CC(O)C1=C=C[N-]C=C1  0.76 ± 0.03  0.62 ± 0.03
C[C@H]([O-])[C@@H]1CO1>>C[C@H](O)[C@@H]1[CH-]O1  0.89 ± 0.01  0.78 ± 0.01
CC([O-])CO>>CC(O)C[O-]  0.13 ± 0.01  0.05 ± 0.01